Computed reactions, easiest found (gas phase, no zero-point energy; products apart; machine-learned potential, ±2 kJ/mol)

Start: CC1=C(F)CCNO1
  C=C(F)C(C)=O.C=N   barrier 103 kJ/mol, ΔE -46 kJ/mol